Calculated barriers (gas phase, electronic energies; closed-shell steps only)

# CC/C=C/O[Si](C)(C)C

| product | barrier (eV) |
|---|---|
| C=[Si](C)C.CC/C=C/O | 3.32 ± 0.03 |
| C[Si](C)(C)OCC1CC1 | 3.59 ± 0.09 |
| C#CCC.C[Si](C)(C)O | 3.64 ± 0.03 |
| CC.C[Si]1(C)CC=CO1 | 5.97 ± 0.03 |


# C/C=C\O[Si](C)(C)C

| product | barrier (eV) |
|---|---|
| C=[Si](C)C.CCC=O | 2.95 ± 0.02 |
| CC=C=O.C[SiH](C)C | 3.21 ± 0.02 |
| C/C=C\O.C=[Si](C)C | 3.33 ± 0.02 |
| C.C[Si]1(C)CC=CO1 | 3.56 ± 0.02 |


# C[Si](C)(C)/C=C/O[Si](C)(C)C

| product | barrier (eV) |
|---|---|
| C[SiH](C)C.C[Si](C)(C)C=C=O | 3.16 ± 0.03 |
| C[Si](C)(C)OCC1C[Si]1(C)C | 3.69 ± 0.09 |
| C=CO[Si](C)(C)C.C=[Si](C)C | 3.74 ± 0.03 |
| C.C=[Si](C)/C=C/O[Si](C)(C)C | 3.98 ± 0.03 |
| C.C=[Si](C)O/C=C/[Si](C)(C)C | 4.13 ± 0.03 |
| C[Si]1(C)CC([Si](C)(C)C)CO1 | 4.72 ± 0.03 |


# C[Si](C)(C)O/C=C/CO

| product | barrier (eV) |
|---|---|
| C[Si](C)(C)C(C=O)CO | 2.15 ± 0.03 |
| C=CC(O)O[Si](C)(C)C | 2.62 ± 0.03 |
| C=CO[Si](C)(C)C.C=O | 3.18 ± 0.09 |
| C[Si](C)(C)OC1CCO1 | 3.25 ± 0.03 |
| C[Si](C)(C)OCC1CO1 | 3.32 ± 0.03 |
| C=C=CO[Si](C)(C)C.O | 3.54 ± 0.03 |
| C#CCO.C[Si](C)(C)O | 3.66 ± 0.03 |